Calculated relative energies of isomers, kcal/mol (electronic energies, gas phase; best shapes found; ±0.7 kcal/mol)

F[C@@H]1CC2=C(SCO2)[C@@H]1Br  0
C/C(F)=C1/OCS/C1=C/Br  18
F[C@H]1C[C@@]12OCS/C2=C/Br  30
O=CS/C(CBr)=C1\CC1F  30
OCS/C(=C/Br)C1=CC1F  50

---

C=C=NC=N  0
C=C=CN=N  30
C=C1C2NN12  58